Calculated reactions, lowest barriers found (gas phase, electronic energies; products apart; closed-shell steps only)

OCC[SiH3]
- C=C.O[SiH3]: ΔE -0.33 ± 0.01 eV, barrier 1.66 ± 0.01 eV  (loss of ethylene)
- C=C[SiH3].O: ΔE 0.53 ± 0.01 eV, barrier 2.82 ± 0.01 eV  (loss of water)
- C=O.C[SiH3]: ΔE 0.68 ± 0.01 eV, barrier 3.85 ± 0.01 eV  (loss of formaldehyde)
- O=CC[SiH3].[H][H]: ΔE 0.96 ± 0.01 eV, barrier 3.90 ± 0.01 eV  (loss of hydrogen)
- OCC=[SiH2].[H][H]: ΔE 2.36 ± 0.01 eV, barrier 4.01 ± 0.01 eV  (loss of hydrogen)
C=CCC(O)SC
- C=CC.CSC=O: ΔE 0.32 ± 0.02 eV, barrier 1.99 ± 0.02 eV  (loss of propene)
- C=CCC=O.CS: ΔE 0.70 ± 0.02 eV, barrier 2.17 ± 0.02 eV  (loss of methanethiol)
- C=C/C=C/O.CS: ΔE 0.83 ± 0.02 eV, barrier 2.87 ± 0.02 eV  (loss of methanethiol)
- C=C/C=C\O.CS: ΔE 0.85 ± 0.02 eV, barrier 2.91 ± 0.02 eV  (loss of methanethiol)
- CS[C@H]1C[C@H](C)O1: ΔE 0.26 ± 0.02 eV, barrier 2.96 ± 0.02 eV
- C=C/C=C/SC.O: ΔE 0.38 ± 0.02 eV, barrier 3.18 ± 0.02 eV  (loss of water)
- CSC1CCCO1: ΔE -0.39 ± 0.02 eV, barrier 3.26 ± 0.02 eV
OC(F)COc1ccccc1
- F.O=CCOc1ccccc1: ΔE 0.58 ± 0.03 eV, barrier 2.16 ± 0.03 eV  (loss of hydrogen fluoride)
- F[C@H]1CO[C@@]2(C=CC=CC2)O1: ΔE 0.90 ± 0.03 eV, barrier 2.79 ± 0.03 eV
- F.O/C=C/Oc1ccccc1: ΔE 0.97 ± 0.03 eV, barrier 2.81 ± 0.03 eV  (loss of hydrogen fluoride)
- F[C@H]1CO[C@]2(C=CC=CC2)O1: ΔE 0.88 ± 0.03 eV, barrier 2.81 ± 0.03 eV
- F/C=C/Oc1ccccc1.O: ΔE 1.10 ± 0.03 eV, barrier 3.64 ± 0.03 eV  (loss of water)
- COc1ccccc1.O=CF: ΔE 0.43 ± 0.03 eV, barrier 4.01 ± 0.03 eV
O=C(O)CCC(O)c1ccncc1
- CCC(O)c1ccncc1.O=C=O: ΔE -0.17 ± 0.04 eV, barrier 3.40 ± 0.04 eV  (loss of carbon dioxide)